Calculated reactions, lowest barriers found (gas phase, no zero-point energy; reactants and products apart; closed-shell steps only; machine-learned potential)

reaction, barrier, reaction energy (kJ/mol)
C=N/C(N)=C(\Cl)CCCl >> NC1=NCC1(Cl)CCCl  158 ± 3  -26 ± 3
C=N/C(N)=C(\Cl)CCCl >> C=C/C(Cl)=C(\N)N=C.Cl  249 ± 3  +70 ± 3
C=N/C(N)=C(\Cl)CCCl >> C=NC(=N)C(=C)Cl.CCl  285 ± 3  +84 ± 3
C=N/C(N)=C(\Cl)CCCl >> C=NC(N)=C=CCCl.Cl  309 ± 3  +138 ± 3
N/C(F)=C1\C=CCCC1 >> F.N=C=C1C=CCCC1  233 ± 3  +87 ± 3
C[C@H]1C=NS[C@@H]1N=O >> Cc1cnsc1.N=O  157 ± 3  +18 ± 9
C[C@H]1C=NS[C@@H]1N=O >> C=C/C=N\S/C=N/O  230 ± 3  +28 ± 2
C[C@H]1C=NS[C@@H]1N=O >> CC1=CN=[S+]N([O-])C1  331 ± 2  +73 ± 2
C[C@H]1C=NS[C@@H]1N=O >> C/C(=C/N=O)CN=S  335 ± 2  +150 ± 9
C=C=C[C@]([SiH3])(Br)[C@@H](C)CBr >> C=C=C[C@H]([SiH2]Br)[C@@H](C)CBr  160 ± 3  -149 ± 3
C=C=C[C@]([SiH3])(Br)[C@@H](C)CBr >> Br.C#C/C=C(\[SiH3])C(C)CBr  163 ± 3  +74 ± 3
C=C=C[C@]([SiH3])(Br)[C@@H](C)CBr >> C#CC.CC(CBr)C(=[SiH2])Br  292 ± 3  +172 ± 3
C=C1ONC/C1=C/C >> C=CC1=C(C)ONC1  152 ± 2  -22 ± 2
CCC(C)C/C(C)=C(\N)NC >> CCC(C)C/C(C)=C(\[NH-])[NH2+]C  209 ± 3  +165 ± 3
CCC(C)C/C(C)=C(\N)NC >> C=C(C)C(=N)NC.CCCC  287 ± 3  +40 ± 3
CCC(C)C/C(C)=C(\N)NC >> CC[C@H](C)C[C@H]1C[C@]1(N)NC  330 ± 3  +51 ± 3
CCC(C)C/C(C)=C(\N)NC >> CN[C@H](N)[C@@]1(C)C[C@@H](C)[C@@H]1C  442 ± 3  +25 ± 3
C=C(Br)/C(S)=C1/NC1S >> N=C1C(S)=C(Br)CC1S  100 ± 3  -211 ± 3
C=C1P[C@H](O)OC[C@]1(C)F >> CC(=P)C(C)(F)COC=O  132 ± 3  -30 ± 3
C=C1P[C@H](O)OC[C@]1(C)F >> C=C(PC=O)C(C)(F)CO  212 ± 3  +32 ± 3
C=C1P[C@H](O)OC[C@]1(C)F >> C=C1P=COCC1(C)F.O  216 ± 3  +26 ± 3
C=C1P[C@H](O)OC[C@]1(C)F >> C=C(/P=C/O)C(C)(F)CO  247 ± 3  +49 ± 3
C=C1P[C@H](O)OC[C@]1(C)F >> C=C1COC(O)PC1=C.F  259 ± 3  +66 ± 3
C=C1P[C@H](O)OC[C@]1(C)F >> C=C(P)C(C)(F)COC=O  272 ± 3  -17 ± 3
C1=C2CC2NO1.C=C/C=C(\F)Br >> F[C@]1(Br)C=CC[C@@]23C[C@@H]2NO[C@H]31  41 ± 4  -337 ± 4
C1=C2CC2NO1.C=C/C=C(\F)Br >> F[C@]1(Br)C=CC[C@@H]2ON[C@H]3C[C@]321  50 ± 4  -362 ± 4
C1=C2CC2NO1.C=C/C=C(\F)Br >> C=C=C[C@](F)(Br)[C@@H]1ON[C@H]2C[C@H]21  123 ± 4  -207 ± 4
CC(=O)/C(S)=C1\CNCO1 >> C=NC/C(O)=C(/S)C(C)=O  140 ± 3  +33 ± 3
CC(=O)/C(S)=C1\CNCO1 >> C[C@]1(O)C(=S)[C@]12CNCO2  190 ± 3  +178 ± 3
CC(=O)/C(S)=C1\CNCO1 >> CC1=C(S)[C@H]2OCN[C@H]2O1  255 ± 3  +3 ± 3
CC(=O)/C(S)=C1\CNCO1 >> CC(=O)C(=S)C1CNCO1  355 ± 3  +32 ± 3
CC(=O)/C(S)=C1\CNCO1 >> C.O=C=C(S)C1=CNCO1  380 ± 3  +136 ± 3
ON[C@](F)(Cl)[C@]1(F)CCO1 >> Cl.O/N=C(\F)C1(F)CCO1  167 ± 3  +37 ± 3
ON[C@](F)(Cl)[C@]1(F)CCO1 >> Cl.O/N=C(/F)C1(F)CCO1  175 ± 3  +52 ± 3
ON[C@](F)(Cl)[C@]1(F)CCO1 >> F.O/N=C(\Cl)C1(F)CCO1  207 ± 3  +15 ± 3
ON[C@](F)(Cl)[C@]1(F)CCO1 >> F.O/N=C(/Cl)C1(F)CCO1  224 ± 3  +35 ± 3
ON[C@](F)(Cl)[C@]1(F)CCO1 >> C=C.O=C(F)C(F)(Cl)NO  246 ± 3  +31 ± 3
ON[C@](F)(Cl)[C@]1(F)CCO1 >> O[C@@]1(F)CCON[C@]1(F)Cl  274 ± 3  -90 ± 3
ON[C@](F)(Cl)[C@]1(F)CCO1 >> C=C(F)C(F)(Cl)NO.C=O  327 ± 3  +100 ± 3
C[C@H]1SO[C@]12C[C@H]2S >> C[C@H]1SO[C@@]1(C)C=S  231 ± 9  -52 ± 2